Loss of formaldehyde: 6 computed examples (gas phase, no zero-point energy; products apart; closed-shell steps only; ±0.5 kcal/mol)

barrier, reaction energy in kcal/mol
COC(CO)CO → C=O.COCCO: 101, 19
C=C(Cl)C(C)OC → C/C=C(\C)Cl.C=O: 51, 9
COC(N)=C=C1CO1 → C=O.NC#CC1CO1: 52, 13
Cc1ccc(C(CO)CO)cc1 → C=O.CC1=CC/C(=C/CO)C=C1: 63, 52
C=C=C(C)C(C)OC → C=C/C(C)=C\C.C=O: 48, -2
CC(C)(O)OCNCO → C=O.CC(C)(O)OCN: 46, 20